Loss of ethylene, calculated (gas phase, electronic energies; closed-shell steps only; from a machine-learned potential)

barrier in kcal/mol
CCC(C)N=S → C/C=N/S.C=C: 38.5 ± 2.0
CCO/C(C)=C(/C)C(=O)F → C=C.CC(=O)C(C)C(=O)F: 44.1 ± 0.7
C=C/C(C)=C(\C)OCC → C=C.C=CC(C)C(C)=O: 48.4 ± 0.4
CCN(C(C)=O)C(=S)Cl → C=C.CC(=O)/N=C(/S)Cl: 50.7 ± 0.6
C=C1N=C=CC1CC → C=C.C=C1C=CC=N1: 52.3 ± 2.1
CCN(C(C)=O)C(=S)Cl → C/C(O)=N\C(=S)Cl.C=C: 56.9 ± 0.6
C=NC(CC)OC(C)(C)[SiH2]C → C/N=C/OC(C)(C)[SiH2]C.C=C: 57.3 ± 0.8
CCCC#CCOC → C=C.C=C=CCOC: 61.0 ± 0.4
CCOC(N)(C#N)ON → C=C.N#CC(N)(O)ON: 68.0 ± 0.6
C=C/C(C)=C(\C)OCC → C=C.C=C/C(C)=C(\C)O: 70.2 ± 0.4
C=C(N)C(NCC)C(=C)CO → C=C.C=C(N)C(N)C(=C)CO: 74.3 ± 0.8
CCNC(=O)CON → C=C.NOCC(N)=O: 88.9 ± 0.6